Calculated reaction energies (gas phase, electronic energies; relative to the pair in contact; products in contact; machine-learned potential, ±0.7 kcal/mol)

reaction, reaction energy (kcal/mol)
C=C(C)COCOC.[Br-]>>C=C(C)CBr.COC[O-],+40.4
C=C(C)COCOC.[Br-]>>C=C(C)COC[O-].CBr,+41.7
C=C(C)COCOC.[Br-]>>C=C(C)C[O-].COCBr,+46.0
C=C(C)COCOC.[Br-]>>C=C(C)COCBr.C[O-],+50.6